Calculated relative energies of isomers, eV (gas phase, no zero-point energy; best shapes found)

C=C/N=C(/O)C=O < O=C=NC1COC1 < OC1=COCC=N1 < O=C1N[C@H]2CO[C@@H]12 < O=CC1C=C(O)N1 < OC1=N[C@H]2CO[C@@H]12
0.00, 0.01 ± 0.02, 0.17 ± 0.02, 0.49 ± 0.02, 0.68 ± 0.02, 1.14 ± 0.02

S=CC1=C(NS)C=CC1 < S=CC1CC=C/C1=N/S < [S-]/[NH+]=C1/C=CC/C1=C/S < S/C=C1/CC=C/C1=N/S < C1=CC2N=[SH]SC=C2C1
0.00, 0.44 ± 0.03, 0.46 ± 0.03, 0.53 ± 0.03, 1.37 ± 0.03

CC1=C(Cl)[C@H](C)[C@H](N)O1 < CC(=O)/C(Cl)=C(/C)CN < CC(=C/N)/C(Cl)=C(/C)O < CC(=O)[C@H](Cl)[C@]1(C)CN1 ≈ C=C(CN)/C(Cl)=C(/C)O < C=C(O)/C(Cl)=C(/C)CN
0.00, 0.23 ± 0.03, 0.27 ± 0.03, 0.71 ± 0.03, 0.71 ± 0.03, 0.81 ± 0.03

C#CP(C)C < CC=C=PC < C#CCPC
0.00, 0.04 ± 0.02, 0.33 ± 0.02

C=C1CCO1 < C#CCCO < C=C=CCO < OC=C1CC1
0.00, 0.29 ± 0.01, 0.31 ± 0.01, 0.38 ± 0.01

Oc1ccco1 < C=C=CC(=O)O < C#CCC(=O)O < O=C(O)C1C=C1 < C#CC=C(O)O < OC1C=C=CO1
0.00, 0.33 ± 0.01, 0.49 ± 0.01, 1.16 ± 0.01, 1.18 ± 0.01, 3.13 ± 0.01

CC1(C)C=CCC(=O)C1O < CC1(C)C=CCC(O)C1=O < CC1(C)C=CCC(O)=C1O
0.00, 0.04 ± 0.02, 0.39 ± 0.02

CC/C(=C\S)CBr < CCCC(Br)C=S < CCC(C=S)CBr < C=CC(CS)CBr
0.00, 0.06 ± 0.02, 0.10 ± 0.02, 0.17 ± 0.02

CCOC1OCC(S)=C1CN < CO[C@H]1OCC[C@]1(C=S)CN < CCOC(/C=C(\[S-])C=[NH2+])OC < CCOC(OC)C(=C=S)CN
0.00, 0.15 ± 0.03, 0.96 ± 0.03, 1.04 ± 0.03

CBSC(C)CC(C)=O < CBSCCCC(C)=O < C[BH2-][S+]1CC1CC(C)=O < C[BH2-][S+]1CC1/C=C(/C)O
0.00, 0.08 ± 0.03, 1.63 ± 0.03, 1.99 ± 0.03